[R]C(=S)CC(F)F ([1,3] hydrogen shift): computed barriers for 5 substituents R (electronic energies, gas phase; closed-shell steps only; lowest routes found; ±0.6 kcal/mol)

R = mercapto: FC(F)CC(=S)S → FC(F)C=C(S)S

| R | barrier relative to R = H (kcal/mol) | reaction energy (kcal/mol) |
|---|---|---|
| aminomethyl | -0.7 | +3.9 |
| mercapto | -0.5 | +9.8 |
| H | 0.0 | +1.4 |
| methoxy | +3.4 | +18.4 |
| difluoromethyl | +4.2 | +4.4 |
(R = H: 58.7 kcal/mol)